Calculated start, saddle point and product (gas phase, electronic energies; machine-learned potential, ±2 kJ/mol)

C=C1[C@H](C)N[C@@H]1C(C)C → CC(C)[C@H]1N2[C@@H](C)[C@@]12C

24
reactant, positions in Å
C 0.893 2.194 0.809
C 0.047 1.171 0.804
C -0.583 0.324 1.890
C 0.346 -0.641 2.600
N -1.471 -0.283 0.855
C -0.723 0.397 -0.247
C 0.091 -0.517 -1.158
C -0.836 -1.471 -1.904
C 0.920 0.301 -2.137
H 1.298 2.572 1.738
H 1.194 2.687 -0.103
H -1.156 0.894 2.624
H 1.018 -0.101 3.268
H 0.952 -1.193 1.883
H -0.228 -1.352 3.196
H -1.382 -1.291 0.817
H -1.385 1.007 -0.868
H 0.769 -1.101 -0.527
H -1.437 -2.075 -1.224
H -1.522 -0.909 -2.541
H -0.265 -2.147 -2.538
H 1.497 -0.352 -2.792
H 0.273 0.916 -2.764
H 1.617 0.956 -1.617

24
transition state, 318 kJ/mol above the reactant
C 1.693 0.244 0.935
C 0.335 0.690 0.838
C -0.644 0.360 1.901
C -0.199 0.017 3.293
N -0.684 -0.765 0.891
C -0.546 0.211 -0.254
C 0.008 -0.307 -1.554
C -1.044 -1.156 -2.256
C 0.456 0.861 -2.428
H 2.205 0.431 1.869
H 2.297 0.302 0.040
H -1.566 0.938 1.863
H 0.088 0.919 3.833
H 0.649 -0.663 3.275
H -1.015 -0.458 3.833
H 0.733 -0.865 0.965
H -1.467 0.784 -0.386
H 0.871 -0.935 -1.327
H -1.363 -1.981 -1.622
H -1.922 -0.552 -2.497
H -0.652 -1.563 -3.188
H 0.866 0.500 -3.370
H -0.391 1.510 -2.659
H 1.216 1.461 -1.930

24
product, 40 kJ/mol relative to the reactant
C 1.848 0.223 0.971
C 0.367 0.410 0.872
C -0.681 0.373 1.903
C -0.361 -0.081 3.296
N -0.648 -0.691 0.868
C -0.550 0.260 -0.267
C -0.081 -0.327 -1.570
C -1.196 -1.144 -2.210
C 0.396 0.782 -2.502
H 2.243 0.746 1.841
H 2.344 0.625 0.089
H -1.495 1.091 1.811
H -0.050 0.761 3.913
H 0.441 -0.818 3.281
H -1.234 -0.537 3.759
H 2.109 -0.832 1.059
H -1.369 0.979 -0.355
H 0.756 -0.994 -1.348
H -1.518 -1.944 -1.546
H -2.059 -0.508 -2.421
H -0.867 -1.584 -3.152
H 0.776 0.366 -3.435
H -0.429 1.453 -2.747
H 1.187 1.378 -2.045

Bond lengths, start to saddle to product (Å; atoms in order): N5–H16 1.01, 1.42, 2.77; C1–H16 4.16, 1.47, 1.09; C2–N5 2.10, 1.78, 1.50


CNC1(C)OC=C1O → CN/C(C)=C(\O)C=O (ring opening)

17
reactant, positions in Å
C -1.056 -1.503 -1.315
N -0.854 -0.117 -0.903
C 0.080 0.090 0.132
C -0.228 -0.653 1.406
O 1.518 -0.220 -0.267
C 1.789 1.138 -0.056
C 0.554 1.511 0.286
O -0.148 2.597 0.680
H -1.604 -2.045 -0.548
H -1.664 -1.507 -2.217
H -0.120 -2.027 -1.519
H -0.598 0.454 -1.695
H 0.545 -0.440 2.140
H -1.194 -0.332 1.791
H -0.254 -1.727 1.232
H 2.779 1.547 -0.158
H 0.449 3.345 0.759

17
transition state, 40 kJ/mol above the reactant
C -1.463 -1.317 -1.175
N -0.719 -0.099 -0.906
C 0.075 0.101 0.131
C -0.002 -0.880 1.258
O 2.152 -0.145 -0.068
C 2.014 1.116 0.244
C 0.700 1.429 0.295
O -0.038 2.584 0.502
H -2.118 -1.554 -0.341
H -2.071 -1.161 -2.061
H -0.789 -2.154 -1.350
H -0.666 0.587 -1.639
H 0.777 -0.656 1.975
H -0.980 -0.785 1.739
H 0.115 -1.904 0.910
H 2.873 1.753 0.448
H 0.136 3.195 -0.214

17
product, -122 kJ/mol relative to the reactant
C -2.113 -0.916 -0.693
N -1.058 0.070 -0.743
C 0.091 -0.012 -0.022
C 0.401 -1.314 0.639
O 2.775 0.351 1.368
C 2.134 1.221 0.800
C 0.897 1.086 0.062
O 0.407 2.258 -0.525
H -2.570 -0.994 0.296
H -2.883 -0.628 -1.404
H -1.743 -1.898 -0.980
H -1.291 0.997 -1.056
H 1.318 -1.233 1.211
H -0.418 -1.611 1.293
H 0.520 -2.094 -0.114
H 2.497 2.267 0.808
H 1.030 2.557 -1.190

Bond lengths, start to saddle to product (Å; atoms in order): C3–O5 1.52, 2.10, 3.04


S=C/N=C1/C=CS1 → S=CC=C=NC=S (ring opening)

10
reactant, positions in Å
S -1.338 -2.787 -2.128
C -0.835 -1.393 -1.489
N -0.299 -1.286 -0.206
C 0.058 -0.133 0.172
C 0.645 0.393 1.398
C 0.717 1.681 1.010
S 0.030 1.537 -0.630
H -0.899 -0.461 -2.056
H 0.921 -0.118 2.305
H 1.070 2.581 1.487

10
transition state, 50 kJ/mol above the reactant
S -0.235 -2.114 -3.231
C -0.392 -1.504 -1.746
N 0.250 -0.381 -1.283
C 0.283 0.238 -0.249
C 0.644 1.222 0.649
C -0.039 0.950 1.823
S -1.016 -0.414 1.744
H -1.030 -1.939 -0.975
H 1.331 2.022 0.417
H 0.045 1.557 2.716

10
product, 19 kJ/mol relative to the reactant
S 0.247 -1.609 -3.488
C -0.348 -1.575 -1.978
N -0.034 -0.643 -1.060
C 0.236 0.170 -0.251
C 0.530 1.086 0.683
C -0.067 1.002 1.980
S -1.122 -0.146 2.478
H -1.050 -2.308 -1.590
H 1.220 1.874 0.421
H 0.232 1.788 2.668

Changing bonds at start, saddle and product (Å; atoms numbered as listed): C4–S7 1.85, 2.47, 3.07